Computed reactions and barriers (electronic energies, gas phase; products apart; closed-shell steps only)

O=[c:1]1cc(F)cc[o:2]1 → O=[C:1]=C/C(F)=C\C=[O:2] (ring opening): broken C1-O2; Ea = 37.0 ± 0.6 kcal/mol   ΔE = 25.2 ± 0.6 kcal/mol

Fc1ccoc(=[O:1])[cH:2]1 → FC1=[C:2]=C([OH:1])OC=C1 ([1,3] hydrogen shift): broken C2-H3; formed O1-H3; Ea = 69.9 ± 0.6 kcal/mol   ΔE = 49.7 ± 0.6 kcal/mol

O=[c:1]1[cH:2][c:3](F)[cH:4]c[o:5]1 → O=[C:1]=[C:2]1[C@H:3](F)[C@H:4]1C=[O:5] (rearrangement): broken C1-O5, C2-H6; formed C2-C4, C3-H6; Ea = 105.8 ± 2.1 kcal/mol   ΔE = 52.0 ± 0.6 kcal/mol

C=C[C@@:1]1(N)C(=S)[C@H:2]1N → C=C/[C:1](N)=C(\[S-])[CH:2]=[NH2+] (ring opening): broken C1-C2; Ea = 6.6 ± 0.6 kcal/mol   ΔE = -25.6 ± 0.6 kcal/mol

C=C[C@@:1]1(N)[C:2](=S)[C@H:3]1N → C=C/[C:1](N)=[C:3](\N)[CH:2]=S (rearrangement): broken C1-C2, C3-H4; formed C2-H4; Ea = 40.8 ± 0.7 kcal/mol   ΔE = -34.8 ± 0.6 kcal/mol

CCC[C@]1(N)CC[C@H:1]([PH2:2])[O:3]1 → CCCC(N)(CC[CH:1]=[PH:2])[OH:3] (rearrangement): broken C1-O3, P2-H4; formed O3-H4; Ea = 46.5 ± 0.7 kcal/mol   ΔE = 8.8 ± 0.7 kcal/mol

CCC[C@:1]1([NH2:2])CC[C@H](P)[O:3]1 → CCC[C:1](CCC(P)[OH:3])=[NH:2] (rearrangement): broken C1-O3, N2-H4; formed O3-H4; Ea = 49.6 ± 0.7 kcal/mol   ΔE = 8.6 ± 0.7 kcal/mol

CC[CH2:1][C@:2]1(N)CC[C@H](P)[O:3]1 → CC/[CH:1]=[C:2](/N)CCC(P)[OH:3] (rearrangement): broken C1-H4, C2-O3; formed O3-H4; Ea = 53.9 ± 0.7 kcal/mol   ΔE = 15.3 ± 0.7 kcal/mol

CCC[C@:1]1(N)[CH2:2]C[C@H](P)[O:3]1 → CCC/[C:1](N)=[CH:2]\CC(P)[OH:3] (rearrangement): broken C1-O3, C2-H4; formed O3-H4; Ea = 63.1 ± 0.7 kcal/mol   ΔE = 12.7 ± 0.7 kcal/mol

CCC[C@]1(N)C[CH2:1][C@H:2]([PH2:3])O1 → CCCC(N)(C[CH3:1])O[CH:2]=[PH:3] (rearrangement): broken C1-C2, P3-H4; formed C1-H4; Ea = 84.0 ± 0.7 kcal/mol   ΔE = 14.6 ± 0.7 kcal/mol

CCC[C@@:1]1([NH2:2])O[C@@H](P)C[CH2:3]1 → CCC[C:1](OC(P)C[CH3:3])=[NH:2] (rearrangement): broken C1-C3, N2-H4; formed C3-H4; Ea = 98.5 ± 0.7 kcal/mol   ΔE = 15.0 ± 0.7 kcal/mol

NN(P)/C(C=[C:2]=O)=N/[CH3:1] → NN(P)/C(=C/[CH:2]=O)N=[CH2:1] ([1,5] hydrogen shift): broken C1-H3; formed C2-H3; Ea = 28.3 ± 0.6 kcal/mol   ΔE = 9.4 ± 0.6 kcal/mol

C/[N:1]=C(\C=[C:2]=O)N([NH2:3])[PH2:4] → C[NH:1]c1c[c:2](=O)[pH:4]n1[NH2:3] (rearrangement): broken N3-H5, P4-H6; formed N1-H5, C2-P4, N3-H6; Ea = 42.1 ± 0.6 kcal/mol   ΔE = -26.2 ± 0.6 kcal/mol

C/N=C(\C=C=O)N([NH2:1])[PH2:2] → C/N=C(\C=C=O)N([NH3+:1])[PH-:2] ([1,3] hydrogen shift): broken P2-H3; formed N1-H3; Ea = 42.8 ± 0.6 kcal/mol   ΔE = 34.4 ± 0.6 kcal/mol

C/N=C(/N(P)[NH2:3])[CH:1]=[C:2]=O → C/N=C1/N(P)[NH:3][C:2](=O)[CH2:1]1 (rearrangement): broken N3-H4; formed C1-H4, C2-N3; Ea = 72.7 ± 0.6 kcal/mol   ΔE = -23.2 ± 0.6 kcal/mol

NN(P)/C(C=[C:3]=O)=[N:2]/[CH3:1] → NN(P)C1=C[C:3](=O)[CH2:1][NH:2]1 (rearrangement): broken C1-H4; formed C1-C3, N2-H4; Ea = 72.9 ± 0.7 kcal/mol   ΔE = -20.8 ± 0.6 kcal/mol

C/N=C(\C=[C:1]=[O:2])N(P)[NH2:3] → C/N=c1\c[c:1]([OH:2])[nH:3]n1P (rearrangement): broken N3-H4; formed C1-N3, O2-H4; Ea = 75.2 ± 0.7 kcal/mol   ΔE = -10.7 ± 0.6 kcal/mol

C=C1OC([CH3:1])=C([CH2:2][OH:3])C1N → C=C1OC(=[CH2:1])C(=[CH2:2])C1N.[OH2:3] (loss of water): broken C1-H4, C2-O3; formed O3-H4; Ea = 68.2 ± 0.7 kcal/mol   ΔE = 15.5 ± 0.7 kcal/mol

CC1=C(CO)C([NH2:3])[C:2](=[CH2:1])O1 → CC1=C(CO)[C@@H]2[C@:2]([CH3:1])(O1)[NH:3]2 (rearrangement): broken N3-H4; formed C1-H4, C2-N3; Ea = 72.0 ± 0.7 kcal/mol   ΔE = 10.1 ± 0.7 kcal/mol

C=C1OC(C)=[C:1]([CH2:2][OH:3])C1N → C=C1OC(C)=[CH:1]C1N.[CH2:2]=[O:3] (loss of formaldehyde): broken C1-C2, O3-H4; formed C1-H4; Ea = 76.9 ± 0.7 kcal/mol   ΔE = 23.0 ± 0.7 kcal/mol

C=C1O[C:1](C)=[C:2](C[OH:3])C1N → C=C1O[C@@H:1](C)[C@@:2]2(C[O:3]2)[C@H]1N (rearrangement): broken O3-H4; formed C1-H4, C2-O3; Ea = 82.6 ± 0.7 kcal/mol   ΔE = 18.9 ± 0.7 kcal/mol

NC1[C:2](=[CH2:1])OC([CH3:3])=[C:4]1CO → N[C@H]1[C@@:2]2([CH3:1])OC(=[CH2:3])[C@@:4]12CO (rearrangement): broken C3-H5; formed C1-H5, C2-C4; Ea = 87.1 ± 0.7 kcal/mol   ΔE = 34.6 ± 0.7 kcal/mol

C#C[CH2:1][N:2](C)[NH:3]CC → C#C/[CH:1]=[N:2]/C.CC[NH2:3] (fragmentation): broken C1-H4, N2-N3; formed N3-H4; Ea = 63.3 ± 0.6 kcal/mol   ΔE = -5.4 ± 0.6 kcal/mol

CC[NH:3]N(C)C[C:2]#[CH:1] → CC[N:3]1N(C)C[C:2]1=[CH2:1] (rearrangement): broken N3-H4; formed C1-H4, C2-N3; Ea = 68.8 ± 0.6 kcal/mol   ΔE = -14.1 ± 0.6 kcal/mol

C#CC[N:1]([CH3:2])[NH:3]CC → C#CC[N:1]=[CH2:2].CC[NH2:3] (fragmentation): broken N1-N3, C2-H4; formed N3-H4; Ea = 73.2 ± 0.6 kcal/mol   ΔE = -2.7 ± 0.6 kcal/mol